[R]CC(=O)SC with hydrogen cyanide (addition): calculated barriers for 15 substituents R (electronic energies, gas phase; relative to separate molecules; lowest routes found; ±0.7 kcal/mol)

R = cyanomethyl: C#N.CSC(=O)CCC#N → CS/C(=C/CC#N)OC=N

| R | barrier relative to R = H (kcal/mol) | reaction energy (kcal/mol) |
|---|---|---|
| oxiranyl | -1.1 | 11.7 |
| cyanomethyl | -0.1 | 13.3 |
| vinyl | -4.1 | 7.7 |
| 2-hydroxyethyl | 0.7 | 13.1 |
| difluoromethyl | -0.5 | 14.4 |
| ethynyl | -4.7 | 8.0 |
| tert-butyl | 2.1 | 14.4 |
| methoxycarbonyl | -4.6 | 9.6 |
| carbamoyl | -2.6 | 13.6 |
| H | 0.0 | 14.7 |
| dihydroxyboryl | -10.6 | 5.4 |
| fluoromethyl | -0.8 | 13.6 |
| methylsulfinyl | -2.4 | 14.6 |
| dimethylphosphino | 0.2 | 13.0 |
| trifluoromethyl | -0.5 | 14.5 |
(R = H: 44.2 kcal/mol)